Addition, calculated barrier (gas phase, electronic energies; relative to separate molecules; closed-shell steps only)

barrier in kJ/mol
C=P.COC(=O)/C=C/C(=O)OC | C=PC(O)(/C=C/C(=O)OC)OC | 213 ± 4
C=CC/C=C/C(=O)OC.CN | CNCCC/C=C/C(=O)OC | 209 ± 3
BC.COC(=O)/C=C/CC#N | CBC(CCC#N)C(=O)OC | -11 ± 3
COC(=O)/C=C/CF.[SiH4] | COC(/C=C/CF)O[SiH3] | 174 ± 3
CC(=O)O.COC(=O)/C=C\O | COC(=O)C(CO)OC(C)=O | 329 ± 2
C=CC/C=C/C(=O)OC.F | C=CCC(F)CC(=O)OC | 188 ± 3
C=C/C=C\C(=O)OC.CN | CNC/C=C/CC(=O)OC | 232 ± 3
C=CC(=O)OC.O=CO | COC(=O)C(C)OC=O | 165 ± 2
C=CC/C=C\C(=O)OC.CN | C=CC/C=C\C(O)(NC)OC | 175 ± 3
C=P.CC/C=C/C(=O)OC | C=PC(CC)CC(=O)OC | 102 ± 3